Isomers by computed energy, kcal/mol (electronic energies, gas phase; best shapes found; ±0.5 kcal/mol)

| isomer | energy |
|---|---|
| C=C(C)/C=C/C#N | 0.0 |
| CC1=CC(C#N)C1 | 10.8 |
| C=C(C)C=C=C=N | 38.6 |
| C=C1CC1C=C=N | 50.7 |

| isomer | energy |
|---|---|
| CC1CCC(=N)CO1 | 0.0 |
| CC1CC=C(N)CO1 | 1.6 |
| C/C=C/C=C(/N)CO | 11.4 |
| C=CC/C=C(/N)CO | 18.8 |